[R]c1ccc[nH]1 with ozone ([3+2] cycloaddition): computed barriers against R (gas phase, no zero-point energy; relative to separate molecules; lowest routes found; machine-learned potential, ±0.9 kcal/mol)

R = formyl: O=Cc1ccc[nH]1.O=[O+][O-] → O=CC1=C[C@@H]2OOO[C@@H]2N1

barrier, reaction energy (kcal/mol)
R = fluoro, 2.1, -44.4
R = formyl, 8.1, -34.0
R = isopropyl, 2.7, -41.7
R = 4-(trifluoromethyl)phenyl, 3.0, -39.7
R = difluoromethyl, 5.3, -37.7